Computed barriers for different R in [R]NC(C)=O with hydrogen fluoride (gas phase, no zero-point energy; reactants and products apart; lowest routes found; ±2 kJ/mol)

R = methylthio: CSNC(C)=O.F → CC(=O)F.CSN

R,barrier / kJ/mol,reaction energy / kJ/mol
2-furyl,154,30
dihydroxyboryl,162,47
methylthio,142,30
mercapto,138,27
trifluoromethyl,157,-1
dimethylamino,133,35
fluoro,142,10